Computed reactions and their energies (gas phase, electronic energies; products apart)

**CC(C)(O)C(=S)C1=NC1**
- CC(C)=O.S=C=C1CN1: reaction energy 104 ± 3 kJ/mol
- CC1(C)OC2(CN2)C1=S: reaction energy -6 ± 3 kJ/mol
- CC(C)(O)C1=[S+][CH-]C1=N: reaction energy 90 ± 9 kJ/mol
- CC(=O)CC(S)C1=NC1: reaction energy -35 ± 3 kJ/mol
- CC(C)(O)/C(S)=C1C=N/1: reaction energy 61 ± 3 kJ/mol
- C/N=C1\OC(C)(C)C1=S: reaction energy -84 ± 3 kJ/mol
- C=C(C)C(=S)C1=NC1.O: reaction energy 56 ± 3 kJ/mol